Lowest calculated barriers found (gas phase, electronic energies; relative to separate molecules; from a machine-learned potential, ±3 kJ/mol)

Reactant: C=C/C=C\OC.O=CCS
Product: CO[C@@H]1C=CC[C@@H](CS)O1
Barrier: 94 kJ/mol
Reaction energy: -134 kJ/mol

Reactant: C=C/C=C/OC.OCCS
Product: C/C=C/C(OC)SCCO
Barrier: 179 kJ/mol
Reaction energy: -73 kJ/mol

Reactant: C=C/C=C/OC.OCCS
Product: C=CCC(OC)OCCS
Barrier: 207 kJ/mol
Reaction energy: -61 kJ/mol

Reactant: C=C/C=C/OC.OCCS
Product: COC/C=C/COCCS
Barrier: 322 kJ/mol
Reaction energy: -21 kJ/mol

Reactant: C=CC(=C)OC.SCc1ccco1
Product: COC1=CC[C@@H]2C=C(CS)O[C@@H]2C1
Barrier: 126 kJ/mol
Reaction energy: -113 kJ/mol

Reactant: C#CCCS.C=CC(=C)OC
Product: COC1=CCC=C(CCS)C1
Barrier: 127 kJ/mol
Reaction energy: -244 kJ/mol

Reactant: C#CCCS.C=CC(=C)OC
Product: C=C=C(C/C=C/CCS)OC
Barrier: 190 kJ/mol
Reaction energy: -80 kJ/mol

Reactant: C#CCCS.C=CC(=C)OC
Product: C#CCCSCCC(=C)OC
Barrier: 231 kJ/mol
Reaction energy: -85 kJ/mol